Calculated reaction path (electronic energies, gas phase; from a machine-learned potential, ±2 kJ/mol)

C=C(C)C(F)(S)Cl → C=C(C)C(F)=S.Cl (loss of hydrogen chloride)

Reactant (Å):
C 1.437 0.885 0.576
C 0.377 0.160 0.219
C 0.351 -1.337 0.263
C -0.863 0.852 -0.275
F -0.695 2.201 -0.279
S -1.304 0.450 -1.996
Cl -2.226 0.496 0.831
H 2.334 0.392 0.923
H 1.436 1.962 0.528
H 0.245 -1.754 -0.739
H 1.280 -1.708 0.687
H -0.478 -1.699 0.869
H -1.736 -0.784 -1.724

Transition state (Å), 154 kJ/mol above it:
C 1.331 0.909 0.821
C 0.442 0.186 0.118
C 0.518 -1.302 -0.019
C -0.578 0.910 -0.628
F -0.528 2.209 -0.528
S -1.464 0.302 -1.958
Cl -2.434 -0.058 0.866
H 2.150 0.415 1.322
H 1.259 1.982 0.907
H 0.644 -1.590 -1.061
H 1.361 -1.676 0.557
H -0.395 -1.758 0.355
H -2.145 -0.416 -0.867

Product (Å), at -3 kJ/mol:
C 1.384 0.981 0.763
C 0.590 0.291 -0.072
C 0.593 -1.204 -0.151
C -0.328 1.021 -0.948
F -0.184 2.347 -0.875
S -1.430 0.399 -1.952
Cl -3.014 -0.915 1.293
H 2.066 0.460 1.418
H 1.363 2.058 0.806
H 0.767 -1.537 -1.172
H 1.371 -1.606 0.493
H -0.365 -1.613 0.167
H -2.652 -0.565 0.115

Changing bonds at start, saddle and product (Å; atoms numbered as listed): C4-Cl7 1.79, 2.57, 4.00; S6-H13 1.34, 1.47, 2.59; Cl7-H13 2.90, 1.79, 1.28


OC/C=C(\S)C=S → C=CC(=S)C=S.O (loss of water)

Reactant (Å):
O -0.536 -1.815 -1.168
C 0.548 -0.884 -1.187
C 0.676 -0.095 0.079
C -0.272 0.737 0.552
S -1.833 1.020 -0.222
C -0.086 1.540 1.768
S 1.154 1.458 2.807
H -0.433 -2.371 -0.393
H 1.484 -1.398 -1.405
H 0.328 -0.212 -2.019
H 1.585 -0.176 0.662
H -1.862 -0.129 -0.908
H -0.889 2.250 1.963

Transition state (Å), 113 kJ/mol above it:
O -0.798 -1.753 -1.097
C 0.606 -0.671 -1.183
C 0.772 -0.022 0.064
C -0.232 0.818 0.512
S -1.774 0.894 -0.209
C -0.043 1.654 1.713
S 1.050 1.405 2.884
H -0.691 -2.234 -0.265
H 1.360 -1.373 -1.511
H 0.149 -0.088 -1.977
H 1.644 -0.205 0.674
H -1.427 -0.975 -0.864
H -0.750 2.477 1.786

Product (Å), at 16 kJ/mol:
O -1.846 -1.645 -2.216
C 1.109 -0.848 -0.615
C 1.141 0.016 0.406
C 0.009 0.828 0.841
S -1.539 0.678 0.312
C 0.244 1.878 1.856
S 1.648 2.184 2.607
H -2.551 -2.293 -2.184
H 1.999 -1.403 -0.877
H 0.220 -1.022 -1.205
H 2.060 0.175 0.957
H -1.984 -1.086 -1.444
H -0.642 2.462 2.086

Bond lengths, start to saddle to product (Å; atoms in order): O1-C2 1.43, 1.77, 3.45; S5-H12 1.34, 2.01, 2.53; O1-H12 2.16, 1.03, 0.96